Loss of methane, calculated barrier and reaction energy (gas phase, no zero-point energy; products apart, ions in contact; closed-shell steps only; machine-learned potential)

barrier, reaction energy in kcal/mol
- CP/C(C)=C(/O)CO → C.CC(=P)/C(O)=C/O: 72.0 ± 0.6, 16.4 ± 0.6
- CP/C(C)=C(/O)CO → C.C[PH]#CC(=O)CO: 79.6 ± 0.6, 55.3 ± 0.6
- C[C@@H](S)N(C)C[C@](C)(F)Br → C.CN(C=S)CC(C)(F)Br: 81.5 ± 0.7, 1.3 ± 0.7
- C=NC(C)(C)C(C)(C)N → C.C=NC(C)(C)C(C)=N: 82.6 ± 2.1, 13.3 ± 0.6
- C/N=C(/CC(=N)P)C(C)S → C.C=N/C(=C\S)CC(=N)P: 83.5 ± 0.7, 20.0 ± 0.7
- C=C([C@H](C)/C=N/N)[C@@H](C)O → C.C=C(C=O)C(C)/C=N/N: 88.1 ± 0.7, 8.1 ± 0.7
- CC(O)=C=CC(C)(C)NN → C.CC(C)(C=C=C=O)NN: 94.2 ± 0.7, 15.9 ± 0.7
- CC(C)(C)NOC=O → C.CC(C)=NOC=O: 96.0 ± 0.6, 10.4 ± 0.6
- CP/C(C)=C(/O)CO → C.CP=C=C(O)CO: 99.2 ± 2.1, 31.1 ± 0.6
- CC(C)(C)[N+]#CC1CC1 → C.CC(C)=[N+]=C1[C@@H]2C[C@@H]12: 99.4 ± 0.6, 41.5 ± 0.6